Isomers by computed energy, kcal/mol (gas phase, electronic energies; best shapes found; machine-learned potential)

O=C1CCOCO1 < C=C1OCOC1O < O[C@@]12C[C@@H]1OCO2 < O=C1CC1OCO < OCOC1C=C1O < CC1O[CH-][O+]=C1O
0.0, 20.3 ± 0.3, 39.2 ± 0.3, 50.6 ± 0.3, 64.8 ± 0.3, 69.0 ± 2.0

---

CC1=NNC(=N)C1=O < C/C(=N/N)C(=O)C#N < C/C(N=N)=C(/O)C#N < C=C(NN)C(=O)C#N
0.0, 10.9 ± 0.6, 19.6 ± 0.6, 20.2 ± 0.6

---

CSCS/C(C)=C/CS < C[C-](C(C)CS)[S+]1CS1 < [CH2-][S+](C)S/C(C)=C/CS
0.0, 24.1 ± 0.6, 35.0 ± 0.6

---

CNC(C#CB(C)N)CF < CN[C@@H]1/C(=C\B(C)N)[C@@H]1F < CNC(/C=C1/CB1N)CF
0.0, 14.1 ± 0.7, 27.5 ± 0.7

---

CC=C=C1CN=CO1 < C=CC(=C=O)CN=C < C=CC#COCN=C < C=NC1OC1=C=CC
0.0, 1.4 ± 0.6, 38.1 ± 0.6, 41.4 ± 0.6

---

C[Se]C1=CCC(C)=C1 < C[Se]C1=CC=CC1C < C=CC(C#CC)[Se]C < C=C=C1[C@@H](C)[C@H]1[Se]C
0.0, 2.5 ± 0.6, 33.9 ± 0.6, 51.1 ± 0.6